Substituent effects on [R]C=[OH+] (loss of hydrogen), computed (electronic energies, gas phase; products in contact; closed-shell steps only; lowest routes found; from a machine-learned potential)

R = hydroxy: OC=[OH+] → O=C=[OH+].[H][H]

| R | barrier (kcal/mol) | reaction energy (kcal/mol) |
|---|---|---|
| tert-butyl | 81.6 ± 0.2 | 16.5 ± 0.2 |
| methyl | 84.8 ± 0.2 | 21.0 ± 0.2 |
| ethyl | 85.3 ± 0.2 | 20.4 ± 0.2 |
| bromo | 86.3 ± 0.2 | 31.3 ± 0.2 |
| H | 87.2 ± 0.2 | 32.8 ± 0.2 |
| difluoromethyl | 88.0 ± 0.3 | 34.5 ± 0.3 |
| trifluoromethyl | 88.2 ± 0.4 | 36.4 ± 0.4 |
| chloro | 88.5 ± 0.2 | 36.3 ± 0.2 |
| chloromethyl | 90.2 ± 0.3 | 31.6 ± 0.3 |
| cyano | 90.5 ± 0.3 | 38.8 ± 0.3 |
| fluoromethyl | 92.6 ± 0.3 | 34.9 ± 0.3 |
| fluoro | 94.1 ± 0.3 | 59.6 ± 0.2 |
| hydroxy | 95.0 ± 0.2 | 50.2 ± 0.2 |